Loss of ketene: 12 computed examples (electronic energies, gas phase; products apart; closed-shell steps only)

barrier, reaction energy in kcal/mol
CN(/C=C/C(F)(F)F)CC=O → C/N=C\CC(F)(F)F.C=C=O: 80 ± 1, 17 ± 1
O=CCN=O → C=C=O.N=O: 51 ± 2, 21 ± 1
CC(=O)N/C=C/N(C)C → C=C=O.CN(C)/C=C/N: 78 ± 1, 42 ± 1
CN(/C=C/CO)CC=O → C/N=C\CCO.C=C=O: 78 ± 1, 16 ± 1
CC(=O)O/C=C/N(C)C → C=C=O.CN(C)/C=C/O: 76 ± 1, 40 ± 1
CC(=O)O/C=C/N(C)CCO → C=C=O.CN(CC=O)CCO: 75 ± 1, 33 ± 1
C=C(O)[C@@](C)(Cl)[C@@H](C)C=O → C=C=O.C[C@H](Cl)[C@@H](C)C=O: 94 ± 1, 16 ± 1
C=C(O)CC(C)C(CC)CC → C=C=O.CCC(CC)C(C)C: 89 ± 1, 17 ± 1
CC(=O)C(C)(O)C=S → C/C(O)=C\S.C=C=O: 50 ± 1, 28 ± 1
C=NC(CN)C(=C)O → C/N=C/CN.C=C=O: 58 ± 1, 17 ± 1
C=CN(C)CC(=O)OC → C/N=C/COC.C=C=O: 81 ± 1, 40 ± 1
CN(/C=C/CO)CC=O → C/N=C/CCO.C=C=O: 73 ± 1, 9 ± 1